Ring closure (ring of 4), calculated (gas phase, no zero-point energy; closed-shell steps only; ±0.6 kcal/mol)

barrier, reaction energy in kcal/mol
CC(=S)/C(C)=C(/F)CN → CC1=C(C)C(F)(CN)S1: 23.5, -1.4
C=CC(=C=O)N=C=O → O=C=NC1=CCC1=O: 25.8, -7.7
C=C=C(C)C(=C)CNC → C=C1CC(CNC)=C1C: 36.7, -6.2
C=C(OC)C(=C)SS → COC1=C(SS)CC1: 42.5, 4.7
C=CC(=C\C)/C(Cl)=C/C → C/C=C(\Cl)C1=CCC1C: 44.9, 4.2
CC/C=C(/COC)C(C)=O → CCC1OC(C)=C1COC: 52.0, 21.5
C=N/N=C1/OC(=O)CS1 → O=C1CSC2(CN=N2)O1: 52.2, 18.2
C=C/C(=N\SC)C(F)=C(C)C → CSN1CC=C1C(F)=C(C)C: 60.4, 19.0
C=C=C(N)N(C)C → CN(C)C1=[C-]C[NH2+]1: 64.4, 59.7
C#C[C@@H]1N[C@]1(C)Cl → CC1(Cl)C2[C-]=C[NH+]21: 69.6, 68.5